Isomers by computed energy, kcal/mol (electronic energies, gas phase; best shapes found; machine-learned potential, ±0.7 kcal/mol)

isomer,energy
C=C(N)[C@@]1(C)COC[C@H]1C,0.0
C=CC(C)(COC)C(=C)N,20.0
[CH-]=C([NH3+])C(C)(C=C)COC,91.3